Computed reactant, transition state and product (gas phase, no zero-point energy; machine-learned potential, ±0.6 kcal/mol)

COC(=O)CCCl.[C-]#N → C#N.C=CC(=O)OC.[Cl-] (loss of chloride)

Start (Å)
C 0.570 -0.049 0.520
C 0.925 1.220 1.242
Cl 0.102 1.325 2.847
C -0.820 -0.051 -0.027
O -1.496 0.917 -0.272
O -1.249 -1.309 -0.278
C -2.525 -1.370 -0.907
H 0.729 -0.929 1.139
H 1.282 -0.104 -0.319
H 1.994 1.257 1.417
H 0.614 2.092 0.681
H -2.515 -0.816 -1.843
H -3.293 -0.947 -0.263
H -2.715 -2.423 -1.090
C 3.358 0.710 -1.008
N 4.299 0.800 -1.707

Saddle point (Å), 11 kcal/mol above the start
C 0.580 0.056 0.760
C 0.917 1.281 1.489
Cl 0.152 1.432 3.193
C -0.697 0.042 0.100
O -1.379 0.999 -0.230
O -1.073 -1.233 -0.255
C -2.233 -1.284 -1.068
H 0.857 -0.881 1.229
H 1.507 0.095 -0.370
H 1.977 1.369 1.706
H 0.554 2.165 0.977
H -2.087 -0.729 -1.993
H -3.096 -0.866 -0.549
H -2.398 -2.337 -1.283
C 2.431 0.114 -1.370
N 3.246 0.104 -2.204

Product (Å), -9 kcal/mol from the start
C 0.181 -0.028 1.747
C 0.422 1.193 2.228
Cl 0.790 -0.608 5.063
C -0.105 -0.231 0.325
O -0.136 0.627 -0.540
O -0.345 -1.523 0.041
C -0.600 -1.799 -1.333
H 0.203 -0.878 2.416
H -0.123 1.467 -2.234
H 0.633 1.280 3.287
H 0.408 2.060 1.581
H 0.242 -1.492 -1.950
H -1.493 -1.277 -1.670
H -0.740 -2.871 -1.394
C -0.068 1.948 -3.200
N -0.009 2.454 -4.235

Bond lengths, start to saddle to product (Å; atoms in order): C1–H9 1.10, 1.46, 4.26; C2–Cl3 1.81, 1.87, 3.38; H9–C15 2.33, 1.36, 1.08


N#CC1=CN(N)CN1 → C=NC(C#N)/C=N/N

Start (Å)
N 1.429 1.360 3.309
C 0.921 1.007 2.329
C 0.308 0.524 1.147
C 0.495 0.941 -0.117
N -0.415 0.290 -0.955
N 0.066 0.035 -2.254
C -0.875 -0.876 -0.192
N -0.762 -0.415 1.192
H 1.134 1.717 -0.495
H 0.579 -0.845 -2.269
H -0.729 -0.052 -2.872
H -0.204 -1.731 -0.405
H -1.898 -1.139 -0.448
H -0.604 -1.166 1.850

Saddle point (Å), 73 kcal/mol above the start
N 0.993 1.789 3.271
C 0.698 1.131 2.367
C 0.361 0.312 1.236
C 0.671 0.696 -0.081
N -0.267 0.152 -0.882
N -0.041 0.041 -2.257
C -0.962 -0.914 -0.131
N -0.896 -0.484 1.256
H 1.417 1.378 -0.447
H 0.274 -0.908 -2.455
H -0.927 0.173 -2.729
H -0.434 -1.877 -0.332
H -1.994 -1.014 -0.461
H 0.547 -0.821 1.465

Product (Å), +7 kcal/mol from the start
N 1.641 0.435 2.762
C 0.914 0.129 1.918
C 0.015 -0.249 0.814
C 0.402 0.496 -0.431
N 0.722 -0.178 -1.460
N 0.995 0.523 -2.612
C -2.205 -0.842 1.051
N -1.358 0.095 1.180
H 0.366 1.584 -0.412
H 1.340 1.462 -2.441
H 1.648 -0.005 -3.168
H -1.943 -1.849 0.724
H -3.244 -0.633 1.278
H 0.146 -1.318 0.616

Bond lengths, start to saddle to product (Å; atoms in order): N5–C7 1.47, 1.48, 3.91; N8–H14 1.01, 1.50, 2.14; C3–H14 2.04, 1.17, 1.09


CC#CC(Cl)CCO → C=C=C=CCCO.Cl (loss of hydrogen chloride)

Start (Å)
C 0.886 0.622 0.521
C -0.547 0.143 0.706
Cl -0.708 -0.747 2.271
C 1.331 1.613 1.584
O 2.636 2.104 1.327
C -0.984 -0.712 -0.386
C -1.309 -1.415 -1.309
C -1.710 -2.284 -2.411
H 1.557 -0.235 0.502
H 0.933 1.100 -0.462
H -1.219 0.994 0.806
H 0.612 2.436 1.656
H 1.380 1.130 2.556
H 2.623 2.570 0.489
H -1.833 -3.306 -2.058
H -2.655 -1.956 -2.839
H -0.958 -2.282 -3.197

Saddle point (Å), 58 kcal/mol above the start
C 0.875 0.950 0.045
C -0.559 0.669 -0.240
Cl -0.645 -1.733 1.140
C 1.135 1.283 1.506
O 2.496 1.596 1.731
C -1.012 0.176 -1.418
C -1.357 -0.944 -1.837
C -1.590 -2.297 -1.698
H 1.478 0.099 -0.269
H 1.165 1.799 -0.586
H -1.301 1.011 0.475
H 0.485 2.107 1.819
H 0.907 0.418 2.121
H 2.695 2.429 1.299
H -1.196 -2.185 -0.494
H -2.624 -2.622 -1.639
H -0.918 -2.982 -2.201

Product (Å), +23 kcal/mol from the start
C 0.875 1.231 -0.179
C -0.565 0.942 -0.474
Cl -0.308 -2.523 1.840
C 1.119 1.340 1.324
O 2.467 1.652 1.623
C -0.999 -0.197 -0.983
C -1.390 -1.310 -1.443
C -1.801 -2.486 -1.886
H 1.512 0.452 -0.591
H 1.155 2.179 -0.650
H -1.295 1.705 -0.220
H 0.439 2.077 1.762
H 0.920 0.380 1.796
H 2.654 2.532 1.294
H -0.801 -2.243 0.692
H -2.853 -2.688 -2.033
H -1.093 -3.270 -2.118

Bond lengths, start to saddle to product (Å; atoms in order): C2–Cl3 1.81, 2.77, 4.18; C8–H15 1.09, 1.27, 2.78; Cl3–H15 5.15, 1.78, 1.28